Isomers by computed energy, kcal/mol (gas phase, no zero-point energy; best shapes found)

isomer,energy
CC(C=N)=C(Cl)Cl,0.0
CC1=CNC1(Cl)Cl,17.0 ± 0.5
CC1(C(Cl)Cl)C=N1,24.5 ± 0.5

---

isomer,energy
C=C1[C@](C)(F)CC[C@@]1(N)F,0.0
C=CC(C)(F)CCC(=N)F,10.1 ± 0.7
C=C(C(=N)F)C(C)(F)CC,10.6 ± 0.7

---

isomer,energy
CC=C=C(C)C/C=N\N,0.0
CC=C=C(C)C/C=N/N,0.1 ± 0.6
C=CN(N)C(C)C#CC,11.5 ± 0.6
CC1=C(C/C=N\N)C1C,16.4 ± 0.6

---

isomer,energy
CCC(O)COC=O,0.0
CCC(CO)OC=O,0.6 ± 0.3
CC[C@H]1CO[C@H](O)O1,6.0 ± 0.3

---

isomer,energy
O=C(C=S)NO,0.0
O/N=C(/O)C=S,6.5 ± 0.4
OC1=NOSC1,7.4 ± 0.4
O=N/C(O)=C\S,16.2 ± 0.4
OC1=NOC1S,19.2 ± 0.4
O=C1C(S)N1O,33.5 ± 0.4

---

isomer,energy
CCB1CC(=O)CS1,0.0
C=C1CSCB(C)O1,1.0 ± 0.6
CB1CSCC(=O)C1,16.4 ± 0.6
C[B-]12CC(O)=C[S+]1C2,26.1 ± 0.6
CB(C)CSC=C=O,42.6 ± 0.6